Lowest calculated barriers found (gas phase, no zero-point energy; reactants and products apart; closed-shell steps only; ±2 kJ/mol)

# ClC=C=C1CN1.NCc1ncc[nH]1
→ NCC1=NC(/C(=C/Cl)[C-]2C[NH2+]2)C=N1: ΔE = 42 kJ/mol; Ea = 180 kJ/mol

---

# CCCN1CC1.N=C=C(O)SF
→ C[C@H](CN1CC1)C(=N)[C@@H](O)SF: ΔE = -154 kJ/mol; Ea = 298 kJ/mol

---

# CCC(=O)C#CC=S
→ C=C.O=C=C=CC=S: ΔE = 123 kJ/mol; Ea = 220 kJ/mol
→ CCC(O)=C=C=C=S: ΔE = 52 kJ/mol; Ea = 245 kJ/mol
→ C#CC=S.CC=C=O: ΔE = 123 kJ/mol; Ea = 339 kJ/mol
→ C#CC(=O)C(=S)CC: ΔE = 10 kJ/mol; Ea = 372 kJ/mol